Calculated relative energies of isomers, kcal/mol (gas phase, no zero-point energy; best shapes found; ±0.6 kcal/mol)

CC[C@@H](Cl)[C@@H](N)O < C[C@H](Cl)C[C@@H](N)O < NC(O)CCCCl
0.0, 0.8, 3.9

CC1=C(C)C(Cl)CC1 < CC1=CCCC1(C)Cl < C=C(C)/C(C)=C(\C)Cl < C/C=C(C)\C(C)=C\Cl
0.0, 0.4, 19.6, 20.6

C=C1CNC(=S)C1(O)F < C=C1CSC(=N)C1(O)F ≈ C=CCNC(=S)C(=O)F < OCC1=C(F)C(=S)NC1 < C=C1CN=C(S)C1(O)F < C=C(CN[C]S)C(=O)F
0.0, 3.5, 3.5, 7.3, 13.0, 36.9

COC(=O)C1(F)CON1C < C=NOC/C(F)=C(\O)OC < C=NOC/C(F)=C(/O)OC
0.0, 13.0, 13.6

C[C@@H]1OC=NN[C@]1(C)C=O < CC(=O)/C(C)=C\O/C=N\N < CC1=CO[C@H](N=N)O[C@H]1C < C=C/C(C)=C\OC(O)N=N
0.0, 10.5, 17.3, 28.6

C=C(CC)C(=N)[SiH3] < CCC1=CN([SiH3])C1 < CCC1=C([SiH3])NC1 < CCC1=C([SiH2-])[NH2+]C1
0.0, 6.4, 16.6, 59.2